Easiest reactions found, calculated (electronic energies, gas phase; products apart; closed-shell steps only)

# B(CC1CO1)C1CC1

| product | barrier (kJ/mol) | reaction energy (kJ/mol) | kind |
|---|---|---|---|
| C=CCOBC1CC1 | 41 ± 3 | -170 ± 2 |  |
| BC1CC1.C=C1CO1 | 177 ± 2 | 173 ± 2 |  |
| OC/C=C/BC1CC1 | 219 ± 2 | -59 ± 2 |  |
| B(OC1CC1)C1CC1 | 220 ± 9 | -146 ± 2 |  |
| CC1CB(C2CC2)O1 | 228 ± 3 | -232 ± 2 |  |
| B1O[C@@H]2CCC[C@H]1C2 | 232 ± 3 | -341 ± 2 |  |
| C1=[O+][BH-](C2CC2)CC1 | 240 ± 9 | -114 ± 2 |  |
| O=CCCBC1CC1 | 248 ± 9 | -89 ± 2 |  |
| CC(=O)CBC1CC1 | 262 ± 9 | -126 ± 2 |  |


# CCBCCF

| product | barrier (kJ/mol) | reaction energy (kJ/mol) | kind |
|---|---|---|---|
| C=C.CCBF | 73 ± 2 | -81 ± 2 | loss of ethylene |
| C=CBCC.F | 220 ± 2 | 42 ± 2 | loss of hydrogen fluoride |
| B=CCF.CC | 253 ± 2 | 199 ± 2 | loss of ethane |
| B=CC.CCF | 255 ± 2 | 199 ± 2 |  |


# COC(=O)CBSC

| product | barrier (kJ/mol) | reaction energy (kJ/mol) | kind |
|---|---|---|---|
| C=C(OC)OBSC | 101 ± 2 | 7 ± 2 | [1,3] shift of a group |
| CO[BH-](CC#[O+])SC | 106 ± 2 | 89 ± 2 | [1,3] shift of a group |
| CSB1COC(=O)C1.[H][H] | 208 ± 2 | 62 ± 2 | loss of hydrogen |


# C#CCCBNC(C)=O

| product | barrier (kJ/mol) | reaction energy (kJ/mol) | kind |
|---|---|---|---|
| C#CCCB/N=C(\C)O | 194 ± 3 | 56 ± 3 | [1,3] hydrogen shift |
| CC1(O)C=C=CCBN1 | 216 ± 3 | 59 ± 3 |  |
| CC(=O)NB1C=CCC1 | 260 ± 3 | -176 ± 3 |  |
| C[C@@]1(O)C=C2C[C@H]2BN1 | 328 ± 3 | 57 ± 3 |  |
| C#CCCBN.C=C=O | 356 ± 3 | 137 ± 3 | loss of ketene |
| C.C#CCCBN=C=O | 380 ± 3 | 60 ± 3 | loss of methane |


# N#CCBCCN

| product | barrier (kJ/mol) | reaction energy (kJ/mol) | kind |
|---|---|---|---|
| N#CC/[BH-]=C/C[NH3+] | 179 ± 2 | 119 ± 2 | [1,3] hydrogen shift |
| CB(C#N)CCN | 229 ± 2 | -70 ± 2 |  |
| N=C=CBCCN | 328 ± 2 | 60 ± 2 |  |


# CCBCCO

| product | barrier (kJ/mol) | reaction energy (kJ/mol) | kind |
|---|---|---|---|
| C=C.CCBO | 83 ± 2 | -82 ± 2 | loss of ethylene |
| CC[BH2-]CC=[OH+] | 104 ± 2 | 96 ± 2 | [1,3] hydrogen shift |
| C=CBCC.O | 222 ± 2 | 36 ± 2 | loss of water |
| CCBOCC | 245 ± 2 | -148 ± 2 |  |
| B=CC.CCO | 249 ± 2 | 200 ± 2 | loss of ethanol |


# COBCc1ccc(Cl)cc1

| product | barrier (kJ/mol) | reaction energy (kJ/mol) | kind |
|---|---|---|---|
| C=[O+][BH2-]Cc1ccc(Cl)cc1 | 263 ± 3 | 185 ± 3 | [1,3] hydrogen shift |
| ClC1=CCC2(C=C1)CBOC2 | 464 ± 3 | 64 ± 3 |  |


# N#CCBCCCl

| product | barrier (kJ/mol) | reaction energy (kJ/mol) | kind |
|---|---|---|---|
| C=C.N#CCBCl | 63 ± 2 | 2 ± 2 | loss of ethylene |
| C=C=NBCCCl | 105 ± 2 | 3 ± 2 | [1,3] shift of a group |
| C=CBCC#N.Cl | 225 ± 2 | 64 ± 2 | loss of hydrogen chloride |
| N=C=CBCCCl | 321 ± 2 | 59 ± 2 |  |